Lowest calculated barriers found (electronic energies, gas phase; reactants and products apart)

reaction, barrier, reaction energy (kcal/mol)
CBC.NCF>>CB(C)F.CN  16.9 ± 0.4  -47.2 ± 0.4
CBC.NCF>>CB(C)F.[CH]N.[H][H]  30.9 ± 0.5  21.8 ± 0.4
CBC.NCF>>C.CBC(N)F  41.2 ± 0.4  1.9 ± 0.4
CBC.FCc1ccc(Cl)cc1>>CB(C)[C@@]1(Cl)C=C[C@H](CF)C=C1  41.9 ± 0.9  -2.3 ± 0.9
CBC.FCc1ccc(Cl)cc1>>CB(C)[C@@]1(CF)C=C[C@H](Cl)C=C1  43.0 ± 0.9  -0.4 ± 0.9
CBC.FCc1ccc(Cl)cc1>>CBCC1C=C(CF)CC=C1Cl  62.2 ± 0.8  7.5 ± 0.8
CBC.CS(=O)(=O)CF>>CB(C)O[SH](C)(=O)CF  23.6 ± 0.6  6.6 ± 0.6
CBC.CS(=O)(=O)CF>>C.CBCS(=O)(=O)CF  38.2 ± 0.7  -4.0 ± 0.6
CBC.CS(=O)(=O)CF>>C.CBC(F)S(C)(=O)=O  39.1 ± 0.7  -4.0 ± 0.6
CBC.CS(=O)(=O)CF>>CBOS(C)(C)(=O)CF  44.8 ± 0.7  20.2 ± 0.6